Calculated relative energies of isomers, kJ/mol (gas phase, electronic energies; best shapes found; machine-learned potential)

| isomer | energy |
|---|---|
| N#CSCC(=O)O | 0 |
| N#COC(=O)CS | 86 ± 2 |
| N#COC1(O)CS1 | 166 ± 2 |
| [CH2-]/[S+]=C(\O)OC#N | 363 ± 2 |

---

| isomer | energy |
|---|---|
| CC(C)([SiH3])C1CCCC1 | 0 |
| CCC/C(C)=C(\C)C[SiH3] | 35 ± 3 |
| C=C(CCC)C(C)(C)[SiH3] | 54 ± 3 |
| CCCC1(C)[SiH2]C1(C)C | 98 ± 3 |

---

| isomer | energy |
|---|---|
| CCCC(=C=O)C=O | 0 |
| O=C=C1CCCC1O | 6 ± 1 |
| O=C=CCCCC=O | 35 ± 1 |
| O=CCCCC#CO | 151 ± 1 |

---

| isomer | energy |
|---|---|
| CC1OCC(=S)O1 | 0 |
| C[C@@H]1O[C@@H]1C(=O)S | 55 ± 2 |
| CC1OC=C(S)O1 | 64 ± 2 |
| CC(O)OC=C=S | 127 ± 2 |
| C[C@@H]1O[C][C@@H](S)O1 | 212 ± 2 |

---

| isomer | energy |
|---|---|
| C/N=C/C(C)(C)N | 0 |
| C=C(C)C(N)NC | 34 ± 2 |
| CNC1NC1(C)C | 67 ± 2 |

---

| isomer | energy |
|---|---|
| CC(C)=C1SNOC1=O | 0 |
| C=C(C)C(=S)C(=O)ON | 8 ± 3 |
| C=C1COC(ON)C1=S | 76 ± 3 |

---

| isomer | energy |
|---|---|
| CC1CN=CC(=O)O1 | 0 |
| O=C1C=NCC(O)C1 | 37 ± 2 |
| C=CC/N=C\C(=O)O | 65 ± 2 |
| O[C@@]12C=NC[C@@H](C1)O2 | 113 ± 2 |
| C=C(O)/C=N\CC=O | 126 ± 2 |

---

| isomer | energy |
|---|---|
| CC1=NC=C[C@@H]1[C@H](N)F | 0 |
| C=C1N=CC[C@@H]1[C@H](N)F | 2 ± 3 |
| F[C@H]1NCC2=NCC[C@@H]21 | 4 ± 3 |
| C=C1N[C@H]2C[C@@H]1[C@@H](F)N2 | 24 ± 3 |

---

| isomer | energy |
|---|---|
| C/C(N)=C1\CCS1 | 0 |
| CC(=[NH2+])C1([S-])CC1 | 77 ± 2 |
| CC(=N)[C-]1CC[SH+]1 | 214 ± 2 |

---

| isomer | energy |
|---|---|
| CC(C)(Cl)C(=S)Cl | 0 |
| CC1CSC1(Cl)Cl | 19 ± 2 |
| CC1(C)SC1(Cl)Cl | 25 ± 2 |
| C=C(C)C(S)(Cl)Cl | 51 ± 2 |